Calculated reaction energies (gas phase, no zero-point energy; relative to separate molecules; machine-learned potential)

reaction, reaction energy (kcal/mol)
CC(=O)NC1=CC(=O)NC1=O.O=CO >> CC(O)(NC1=CC(=O)NC1=O)OC=O  +3.0 ± 1.0
O=C1C=C(S)C(=O)N1.O=CO >> O=C1N=C(OC(O)O)C=C1S  +16.2 ± 0.8
O=C1C=C(S)C(=O)N1.O=CO >> O=C1C=C(S)C(OC(O)O)=N1  +18.8 ± 0.8
CC(=O)OC1=CC(=O)NC1=O.O=CO >> CC(=O)OC1=CC(O)(OC=O)NC1=O  +2.7 ± 1.0
CN(C)C1=CC(=O)NC1=O.O=CO >> CN(C)C1(OC=O)CC(=O)NC1=O  -6.5 ± 0.9
O=CC1=CC(=O)NC1=O.O=CO >> O=COC(O)C1=CC(=O)NC1=O  -12.3 ± 0.8
O=CC1=CC(=O)NC1=O.O=CO >> O=C=C1C(=O)NC(=O)C1C(O)O  -9.7 ± 0.8
O=CC1=CC(=O)NC1=O.O=CO >> O=C=C1C(=O)NC(=O)C1OCO  +5.7 ± 0.9
CCC1=CC(=O)NC1=O.O=CO >> CCC1=CC(=O)NC1(O)OC=O  +2.4 ± 0.8
CCC1=CC(=O)NC1=O.O=CO >> CCC1=CC(=O)N=C1OC(O)O  +17.4 ± 0.8
O=C1C=C(C2CCC2)C(=O)N1.O=CO >> O=COC1(C2CCC2)CC(=O)NC1=O  -13.4 ± 1.0
O=C1C=C(C2CCC2)C(=O)N1.O=CO >> O=CO[C@@H]1C(=O)NC(=O)[C@H]1C1CCC1  -9.7 ± 1.0
C#[N+][O-].O=C1C=C(Cc2ccccc2)C(=O)N1 >> O=C1NC(=O)[C@@]2(Cc3ccccc3)ON=C[C@@H]12  -43.9 ± 1.2
C#[N+][O-].O=C1C=C(Cc2ccccc2)C(=O)N1 >> O=C1NC2(C=C1Cc1ccccc1)OC=NO2  -24.0 ± 1.2
C#[N+][O-].O=C1C=C(c2ccc(C(F)(F)F)cc2)C(=O)N1 >> O=C1NC(=O)[C@@]2(c3ccc(C(F)(F)F)cc3)ON=C[C@@H]12  -39.5 ± 1.4
C#[N+][O-].O=C1C=C(c2ccc(C(F)(F)F)cc2)C(=O)N1 >> O=C1C=C(c2ccc(C(F)(F)F)cc2)C(O/C=N\O)=N1  -2.9 ± 1.4
C#[N+][O-].O=C1C=C(c2ccc(C(F)(F)F)cc2)C(=O)N1 >> C#[N+]OC1C=C(C(F)(F)F)C=C/C1=C1\C=C([O-])NC1=O  +56.3 ± 2.5
C#[N+][O-].O=C1C=C(c2ccncc2)C(=O)N1 >> O=C1NC(=O)[C@@]2(c3ccncc3)ON=C[C@@H]12  -39.9 ± 1.1
C#[N+][O-].O=C1C=C(CF)C(=O)N1 >> O=C1NC(=O)[C@@]2(CF)C=NO[C@@H]12  -41.5 ± 0.9
C#[N+][O-].O=C1C=C(CF)C(=O)N1 >> O=C1NC(=O)[C@@]2(CF)ON=C[C@@H]12  -43.1 ± 0.9
C#[N+][O-].O=C1C=C(CF)C(=O)N1 >> O=C1C=C(CF)C2(N1)OC=NO2  -23.7 ± 0.9
C#[N+][O-].O=C1C=C(CF)C(=O)N1 >> O=C1[NH+]=C(O/C=N\[O-])C=C1CF  +33.8 ± 2.2
C#[N+][O-].O=C1C=C(Oc2ccccc2)C(=O)N1 >> O=C1C=C(Oc2ccccc2)C(O/C=N\O)=N1  -2.9 ± 1.2